Computed barriers and reaction energies (electronic energies, gas phase; relative to separate molecules; machine-learned potential, ±3 kJ/mol)

ClC/[N:2]=C\[NH2:1].SC1[C@@H]2[C@@H]1[C:4]2=[O:3] → S[C@H]1[C@@H]2[C@@H]1[C@:4]2([N:2](C=[NH:1])CCl)[OH:3] (addition): broken N1–H5; formed N2–C4, H5–O3; barrier 206 kJ/mol   reaction energy -49 kJ/mol